Computed reactant, transition state and product (gas phase, electronic energies; ±3 kJ/mol)

N/C=N/N(CO)CSN → C=O.N/C=N/NCSN (loss of formaldehyde)

19
reactant, positions in Å
N -1.970 0.761 -2.073
C -1.467 0.252 -0.910
N -0.491 0.811 -0.309
N -0.164 0.106 0.903
C -0.038 1.117 1.952
O 0.109 0.501 3.203
C 1.123 -0.555 0.708
S 1.032 -2.012 -0.343
N 1.488 -1.346 -1.849
H -2.503 0.147 -2.659
H -1.402 1.445 -2.543
H -1.960 -0.632 -0.512
H -0.931 1.739 1.899
H 0.846 1.746 1.811
H -0.649 -0.077 3.318
H 1.859 0.114 0.250
H 1.470 -0.884 1.686
H 2.277 -1.847 -2.226
H 0.723 -1.370 -2.506

19
transition state, 167 kJ/mol above the reactant
N -2.357 0.595 -1.648
C -1.607 0.204 -0.590
N -0.458 0.725 -0.364
N 0.108 0.237 0.845
C 0.155 1.242 2.034
O -0.465 0.441 2.927
C 1.393 -0.429 0.597
S 1.231 -1.950 -0.338
N 1.481 -1.366 -1.918
H -3.133 0.034 -1.934
H -1.944 1.214 -2.321
H -2.049 -0.548 0.058
H -0.387 2.132 1.692
H 1.203 1.495 2.244
H -0.529 -0.264 1.732
H 2.059 0.234 0.049
H 1.803 -0.679 1.575
H 2.214 -1.890 -2.372
H 0.635 -1.409 -2.467

19
product, 57 kJ/mol relative to the reactant
N -2.321 1.003 -1.049
C -1.439 0.352 -0.206
N -0.181 0.433 -0.386
N 0.622 -0.076 0.644
C -0.437 1.779 2.622
O -1.253 0.961 2.974
C 1.761 -0.786 0.108
S 1.405 -2.298 -0.833
N 1.300 -1.657 -2.413
H -3.202 0.537 -1.185
H -1.899 1.321 -1.907
H -1.893 -0.140 0.653
H -0.491 2.263 1.639
H 0.395 2.077 3.277
H 0.087 -0.688 1.258
H 2.309 -0.129 -0.561
H 2.392 -1.086 0.944
H 1.854 -2.216 -3.045
H 0.342 -1.627 -2.732

Bond lengths, start to saddle to product (Å; atoms in order): N4–C5 1.46, 1.56, 2.91; O6–H15 0.96, 1.39, 2.73; N4–H15 2.47, 1.20, 1.02


C#CN1O[C@](F)(Cl)C[C@H]1C → CC(CC(=O)F)N=C=CCl

17
reactant, positions in Å
C 0.048 -0.366 3.125
C 0.142 -0.599 1.947
N 0.212 -0.940 0.627
O 1.487 -0.500 0.092
C 1.324 0.757 -0.483
F 1.752 0.664 -1.770
Cl 2.378 1.945 0.310
C -0.152 1.111 -0.415
C -0.791 -0.261 -0.223
C -0.999 -1.042 -1.502
H -0.026 -0.177 4.167
H -0.331 1.744 0.450
H -0.454 1.629 -1.320
H -1.711 -0.200 0.356
H -0.067 -1.137 -2.054
H -1.372 -2.037 -1.275
H -1.724 -0.530 -2.135

17
transition state, 138 kJ/mol above the reactant
C 0.604 0.251 2.717
C 0.187 -0.545 1.867
N 0.009 -1.138 0.735
O 1.560 -0.601 -0.330
C 1.271 0.625 -0.472
F 1.947 1.247 -1.449
Cl 2.075 1.637 1.175
C -0.223 0.949 -0.460
C -0.906 -0.396 -0.174
C -1.164 -1.225 -1.413
H 0.828 0.740 3.634
H -0.449 1.700 0.288
H -0.503 1.333 -1.440
H -1.832 -0.235 0.382
H -0.240 -1.380 -1.966
H -1.573 -2.195 -1.141
H -1.879 -0.711 -2.056

17
product, -235 kJ/mol relative to the reactant
C 1.054 0.744 2.492
C 0.215 0.029 1.778
N -0.579 -0.690 1.193
O 1.783 -0.052 -0.884
C 0.996 0.810 -1.064
F 1.385 1.990 -1.597
Cl 2.752 0.433 2.447
C -0.480 0.839 -0.800
C -1.057 -0.424 -0.172
C -0.858 -1.677 -1.009
H 0.722 1.534 3.142
H -0.674 1.710 -0.173
H -0.971 1.032 -1.755
H -2.129 -0.260 -0.059
H 0.198 -1.906 -1.118
H -1.350 -2.518 -0.527
H -1.295 -1.535 -1.997

Bond lengths, start to saddle to product (Å; atoms in order): N3–O4 1.45, 1.96, 3.21; C5–Cl7 1.78, 2.09, 3.94; C1–Cl7 4.32, 2.54, 1.73